Computed reactions, easiest found (gas phase, no zero-point energy; reactants and products apart; ±0.8 kcal/mol)

reaction, barrier, reaction energy (kcal/mol)
C=C=CCN.C=P >> C=C(/C=C/N)PC  13  -49
C=C=CCN.C=P >> C#CC(CN)PC  16  -29
C=C=CCN.C=P >> NCC#CCCP  20  -26
C=C=CCN.C=P >> C=C(/C=C/N)CP  21  -46
C=C=Cc1ccc(Cl)cc1.O >> C/C(O)=C\c1ccc(Cl)cc1  54  -29
C=C=Cc1ccc(Cl)cc1.O >> C=C(O)Cc1ccc(Cl)cc1  54  -26
C=C=Cc1ccc(Cl)cc1.O >> C/C(O)=C/c1ccc(Cl)cc1  55  -31
C=C=Cc1ccc(Cl)cc1.O >> OC/C=C/c1ccc(Cl)cc1  57  -22
C=C=Cc1ccc(Cl)cc1.O >> OC/C=C\c1ccc(Cl)cc1  58  -20
C=C=Cc1ccc(Cl)cc1.O >> C=CC(O)c1ccc(Cl)cc1  59  -20
C=C=Cc1ccc(Cl)cc1.O >> C=C=CC1=C[C@H](O)[C@@H](Cl)C=C1  75  20
C=C=Cc1ccc(Cl)cc1.F >> C/C(F)=C/c1ccc(Cl)cc1  46  -28
C=C=Cc1ccc(Cl)cc1.F >> C/C(F)=C\c1ccc(Cl)cc1  47  -26
C=C=Cc1ccc(Cl)cc1.F >> CC#Cc1ccc(Cl)cc1.F  48  -3
C=C=Cc1ccc(Cl)cc1.F >> C=C(F)Cc1ccc(Cl)cc1  50  -23
C=C=Cc1ccc(Cl)cc1.F >> FC/C=C\c1ccc(Cl)cc1  53  -20
C=C=Cc1ccc(Cl)cc1.F >> FC/C=C/c1ccc(Cl)cc1  53  -22
C=C=Cc1ccc(Cl)cc1.F >> C=C=C[C@H]1C=CC(Cl)=C[C@@H]1F  66  25